Calculated reaction energies (gas phase, electronic energies)

reaction, reaction energy (kJ/mol)
C[C@H]1OC=C(N)[C@H](Br)C1=S>>C[C@H]1OC=C(N)[C@]2(Br)S[C@H]12  13 ± 3
C[C@H]1OC=C(N)[C@H](Br)C1=S>>C[C@H]1OC=C([NH-])[C@H](Br)C1=[SH+]  177 ± 9
C[C@H]1OC=C(N)[C@H](Br)C1=S>>C[C@H]1OCC(=N)[C@H](Br)C1=S  7 ± 3